Easiest reactions found, calculated (electronic energies, gas phase; products apart; closed-shell steps only; machine-learned potential)

Start: COCC(N=O)c1cccs1
→ C=C(N=O)c1cccs1.CO: barrier 52.7 ± 0.8 kcal/mol; reaction energy 12.0 ± 0.8 kcal/mol  (loss of methanol)
→ COCC1=NO[C@@H]2C=CS[C@H]12: barrier 57.7 ± 0.8 kcal/mol; reaction energy -9.9 ± 0.8 kcal/mol
→ COC/C(=N/O)c1cccs1: barrier 67.9 ± 0.8 kcal/mol; reaction energy -17.8 ± 0.8 kcal/mol  ([1,3] hydrogen shift)
→ COC/C(N=O)=C1\CC=CS1: barrier 90.1 ± 0.8 kcal/mol; reaction energy 11.0 ± 0.8 kcal/mol  ([1,3] hydrogen shift)
→ C=O.CC(N=O)c1cccs1: barrier 91.0 ± 2.2 kcal/mol; reaction energy 7.8 ± 0.8 kcal/mol  (loss of formaldehyde)
→ COC/C(N=O)=C1\C=CCS1: barrier 97.9 ± 0.8 kcal/mol; reaction energy 7.1 ± 0.8 kcal/mol  ([1,5] hydrogen shift)
→ COC/C(N=O)=C1/C=CCS1: barrier 99.1 ± 0.8 kcal/mol; reaction energy 7.3 ± 2.1 kcal/mol  ([1,5] hydrogen shift)


Start: CP(C)CC([SiH3])N=O
→ CP(C)CC1[SiH2][NH+]1[O-]: barrier 42.8 ± 0.6 kcal/mol; reaction energy 22.1 ± 0.6 kcal/mol
→ CP1(C)=CC([SiH3])NO1: barrier 45.0 ± 0.6 kcal/mol; reaction energy 1.6 ± 0.6 kcal/mol
→ C=C[SiH3].CP(C)N=O: barrier 52.0 ± 0.7 kcal/mol; reaction energy 21.5 ± 2.1 kcal/mol
→ CP(C)C/C([SiH3])=N/O: barrier 52.1 ± 0.6 kcal/mol; reaction energy -18.1 ± 0.6 kcal/mol  ([1,3] hydrogen shift)
→ CP(C)CC[SiH2]N=O: barrier 71.7 ± 2.1 kcal/mol; reaction energy -5.6 ± 2.1 kcal/mol


Start: COc1ccc(C(C)N=O)cc1
→ COC1=CC/C(=C(/C)N=O)C=C1: barrier 85.8 ± 0.9 kcal/mol; reaction energy 22.4 ± 2.2 kcal/mol  (hydrogen shift)
→ COc1ccc(/C(C)=N\O)cc1: barrier 87.4 ± 0.9 kcal/mol; reaction energy -17.3 ± 0.8 kcal/mol